Lowest calculated barriers found (electronic energies, gas phase; products apart; ±2 kJ/mol)

From C=CC(=O)CC(N)=O
- C=CC(=C)O.N=C=O: reaction energy 108 kJ/mol; activation energy 179 kJ/mol  (loss of isocyanic acid)
- C=CC(=O)CC(=N)O: reaction energy 56 kJ/mol; activation energy 196 kJ/mol  ([1,3] hydrogen shift)
- C=CC(=O)/C=C(\N)O: reaction energy 42 kJ/mol; activation energy 229 kJ/mol  ([1,3] hydrogen shift)
- C=C/C(O)=C/C(N)=O: reaction energy -13 kJ/mol; activation energy 273 kJ/mol  ([1,3] hydrogen shift)
- C=C=C1CC(N)(O)O1: reaction energy 219 kJ/mol; activation energy 303 kJ/mol
- C=C=C(O)CC(N)=O: reaction energy 105 kJ/mol; activation energy 308 kJ/mol  ([1,3] hydrogen shift)
- CC1OC(N)=CC1=O: reaction energy -4 kJ/mol; activation energy 314 kJ/mol
- N=C1CC(=O)CCO1: reaction energy 30 kJ/mol; activation energy 322 kJ/mol
- C=CC(C)=O.N=C=O: reaction energy 67 kJ/mol; activation energy 358 kJ/mol  (loss of isocyanic acid)

---

From CS(=O)CC(=O)/C=C/CC#N
- C[S+](O)/C=C([O-])/C=C/CC#N: reaction energy 84 kJ/mol; activation energy 185 kJ/mol  ([1,3] hydrogen shift)
- [CH2-][S+]1CC(=O)CC(CC#N)O1: reaction energy 76 kJ/mol; activation energy 248 kJ/mol
- CS(=O)/C=C(O)\C=C\CC#N: reaction energy 40 kJ/mol; activation energy 273 kJ/mol  ([1,3] hydrogen shift)
- N#CCC=C=C=O.[CH2-][S+](C)O: reaction energy 300 kJ/mol; activation energy 313 kJ/mol
- CS(=O)C1C(=O)CC1CC#N: reaction energy 7 kJ/mol; activation energy 345 kJ/mol
- C#CC(=O)CS(C)=O.C=C=N: reaction energy 289 kJ/mol; activation energy 365 kJ/mol